Addition: 6 computed examples (electronic energies, gas phase; relative to separate molecules; closed-shell steps only)

barrier, reaction energy in kcal/mol
OCCC1=CC1.c1ccoc1 → O[C@@H](CC1=CC1)[C@H]1C=CCO1: 66.2 ± 2.0, -6.5 ± 0.5
CC#CC1=CC1.CS → CC=C=C1CC1SC: 32.4 ± 0.6, -35.3 ± 0.6
C1=C2CCC2N1.CC1=C[SiH]1Cl → C[C@@]1([C@]23C=N[C@H]2CC3)C[Si@H]1Cl: 24.8 ± 0.8, -53.4 ± 0.8
CP(C)C1=CC1.c1ccncc1 → CP(C)C1=C[C@@H]1[C@@H]1C=CN=CC1: 42.4 ± 0.9, 6.8 ± 0.8
C1=C(C2CC2)C1.c1ccoc1 → C1=C[C@@H]([C@H]2C=C2C2CC2)CO1: 41.3 ± 0.5, -6.8 ± 0.4
C=CC1=CC1.Cl → C=C[C@@H]1C[C@H]1Cl: 39.5 ± 0.4, -37.1 ± 0.4